Computed activation energies (gas phase, no zero-point energy; relative to the pair in contact; closed-shell steps only; from a machine-learned potential, ±3 kJ/mol)

{
 "reactant": "F.[O-]/C(F)=C/C(F)(F)F",
 "reactions_kj_mol": [
  {
   "product": "FCC(F)(F)F.[C-]#[O+].[F-]",
   "barrier": 275,
   "type": "loss of fluoride"
  }
 ]
}